Computed reactions, easiest found (gas phase, no zero-point energy; reactants and products apart; closed-shell steps only; from a machine-learned potential)

# CC1(C)NCC1=C=O
* CC(C)=[NH+]CC#C[O-], activation energy 1.82 ± 0.03 eV, ΔE = 1.17 ± 0.02 eV  (ring opening)
* CC1(C)NC=C1C=O, activation energy 3.08 ± 0.02 eV, ΔE = -0.34 ± 0.02 eV  ([1,3] hydrogen shift)

* * *

# C[C@@H]1[C@H](Cl)[C@@]1(O)CCl
* C/C=C(/Cl)C(O)CCl, activation energy 2.92 ± 0.02 eV, ΔE = -0.35 ± 0.02 eV
* CCC(Cl)/C(O)=C/Cl, activation energy 3.10 ± 0.09 eV, ΔE = -0.54 ± 0.02 eV
* CC(CCl)C(=O)CCl, activation energy 3.31 ± 0.03 eV, ΔE = -0.85 ± 0.02 eV
* CCl.C[C@H]1C(=O)[C@H]1Cl, activation energy 4.49 ± 0.02 eV, ΔE = 1.33 ± 0.02 eV  (loss of chloromethane)

* * *

# O=C1OCPC=C1C#CO
* O=C=CC1=CPCOC1=O, activation energy 1.11 ± 0.03 eV, ΔE = -1.45 ± 0.03 eV
* O=C=C(C#CO)/C=P\CO, activation energy 2.33 ± 0.03 eV, ΔE = 1.33 ± 0.03 eV
* C=O.O=C=C(C#CO)C=P, activation energy 2.43 ± 0.03 eV, ΔE = 2.04 ± 0.03 eV  (retro-[4+2] cycloaddition)
* C=P/C=C(/C#CO)C(=O)O, activation energy 2.66 ± 0.03 eV, ΔE = 0.14 ± 0.03 eV
* O=C=C=C1CPCOC1=O, activation energy 2.97 ± 0.03 eV, ΔE = -0.57 ± 0.03 eV  ([1,5] hydrogen shift)

* * *

# C=COC(F)/C=C/COC
* COCC(/C=C\F)CC=O, activation energy 1.57 ± 0.03 eV, ΔE = -0.49 ± 0.03 eV  ([3,3] sigmatropic shift)

* * *

# BCC1(F)CO1.COC#CNO
* BCC1(F)CC(NO)=C(OC)O1, activation energy 2.04 ± 0.04 eV, ΔE = -3.61 ± 0.04 eV
* BC[C@@]1(F)O[C@@H]1[C@H]([C]NO)OC, activation energy 2.15 ± 0.04 eV, ΔE = -1.15 ± 0.04 eV  (addition)

* * *

# C=COC/C=C/CCl
* C=CC(CCl)CC=O, activation energy 1.41 ± 0.02 eV, ΔE = -0.72 ± 0.02 eV  ([3,3] sigmatropic shift)
* C=C=O.C=CCCCl, activation energy 2.25 ± 0.02 eV, ΔE = 0.21 ± 0.02 eV  (loss of ketene)
* C/C=[O+]\[CH-]/C=C/CCl, activation energy 2.38 ± 0.02 eV, ΔE = 1.53 ± 0.03 eV  ([1,4] hydrogen shift)
* C=C=CCCl.CC=O, activation energy 2.58 ± 0.02 eV, ΔE = 0.75 ± 0.02 eV  (loss of acetaldehyde)
* ClCC1C=COCC1, activation energy 3.02 ± 0.02 eV, ΔE = -1.02 ± 0.02 eV
* ClCCC1C=COC1, activation energy 3.90 ± 0.02 eV, ΔE = -0.81 ± 0.02 eV